Lowest calculated barriers found (gas phase, no zero-point energy; relative to separate molecules; products apart, ions in contact)

reactant: CSCS.c1ccncc1
product: CSCSC1C=CC=CN1
barrier: 29.1 ± 0.8 kcal/mol
reaction energy: 6.1 ± 0.7 kcal/mol

reactant: CSCS.c1ccncc1
product: CSCSC1C=CC=NC1
barrier: 58.4 ± 0.7 kcal/mol
reaction energy: 9.6 ± 0.7 kcal/mol

reactant: CSCS.c1ccncc1
product: SCSCC1C=CCC=N1
barrier: 69.8 ± 0.7 kcal/mol
reaction energy: 9.8 ± 0.7 kcal/mol

reactant: CSCS.c1ccncc1
product: SCSCC1C=CNC=C1
barrier: 78.7 ± 0.7 kcal/mol
reaction energy: 7.0 ± 0.7 kcal/mol

* * *

reactant: CN=[N+]=[N-].COCS
product: CN[N+](=[N-])SCOC
barrier: 37.6 ± 0.6 kcal/mol
reaction energy: 13.7 ± 0.6 kcal/mol

reactant: CN=[N+]=[N-].COCS
product: C/N=[N+](/[NH-])SCOC
barrier: 53.5 ± 0.6 kcal/mol
reaction energy: 19.9 ± 0.6 kcal/mol

reactant: CN=[N+]=[N-].COCS
product: C/N=[N+](\S)[N-]COC
barrier: 65.6 ± 0.6 kcal/mol
reaction energy: 20.5 ± 0.6 kcal/mol

reactant: CN=[N+]=[N-].COCS
product: CN=[N+]=NCOC.[SH-]
barrier: 65.8 ± 2.1 kcal/mol
reaction energy: 61.4 ± 2.1 kcal/mol

* * *

reactant: C=[N+](C)[O-].O=C(O)CS
product: CN1COC(O)(CS)O1
barrier: 16.2 ± 0.6 kcal/mol
reaction energy: -9.0 ± 0.7 kcal/mol

reactant: C=[N+](C)[O-].O=C(O)CS
product: C=NC.O=[SH]CC(=O)O
barrier: 49.9 ± 0.7 kcal/mol
reaction energy: -7.7 ± 0.6 kcal/mol